Calculated reactions, lowest barriers found (gas phase, electronic energies; reactants and products apart; closed-shell steps only; from a machine-learned potential, ±0.4 kcal/mol)

From C1=CCC=C1.OCCC1CO1
  OCC[C@H]1O[C@H]1[C@H]1C=CCC1   activation energy 53.2 kcal/mol, ΔE = -21.9 kcal/mol  (addition)
  C1=C[C@H](OCC[C@@H]2CO2)CC1   activation energy 53.6 kcal/mol, ΔE = -10.5 kcal/mol  (addition)
  OCC[C@]1([C@@H]2C=CCC2)CO1   activation energy 53.6 kcal/mol, ΔE = -23.0 kcal/mol  (addition)
  OCC[C@H]1O[C@@H]1[C@@H]1C=CCC1   activation energy 54.0 kcal/mol, ΔE = -22.9 kcal/mol  (addition)
  OC[C@H]([C@H]1C=CCC1)[C@H]1CO1   activation energy 54.3 kcal/mol, ΔE = -18.3 kcal/mol  (addition)
  OC[C@H]([C@H]1C=CCC1)[C@@H]1CO1   activation energy 57.8 kcal/mol, ΔE = -17.2 kcal/mol  (addition)
  OCC[C@H]1O[C@H]1[C@@H]1C=CCC1   activation energy 59.4 kcal/mol, ΔE = -20.3 kcal/mol  (addition)
  OCC[C@H]1C[C@@H]2C=C[C@@H](C2)O1   activation energy 61.1 kcal/mol, ΔE = -40.2 kcal/mol

From FC(F)(F)C1CO1.O
  OCC(O)C(F)(F)F   activation energy 55.9 kcal/mol, ΔE = -25.9 kcal/mol
  F.OC(F)(F)C1CO1   activation energy 79.5 kcal/mol, ΔE = -3.4 kcal/mol